Reactions found by calculation (gas phase, electronic energies; relative to separate molecules; products in contact; closed-shell steps only; ±3 kJ/mol)

CO[CH:2]1C[N:3]1F.N#CN=[S:1] → CO[CH:2]1C[N:3](F)/[S:1]1=N\C#N (two become one): broken C2–N3; formed S1–C2, S1–N3; barrier 41 kJ/mol   ΔE = -108 kJ/mol

CO[CH:2]1N(F)[CH2:3]1.N#CN=[S:1] → CO[CH:2]1N(F)[CH2:3]/[S:1]1=N\C#N (two become one): broken C2–C3; formed S1–C2, S1–C3; barrier 63 kJ/mol   ΔE = -125 kJ/mol

COC[S+:2](C[O:1]C)[CH3:3] → COC[S:2]C[O+:1](C)[CH3:3] ([1,3] shift of a group): broken S2–C3; formed O1–C3; barrier 247 kJ/mol   ΔE = +56 kJ/mol

COC[S+](C)[CH2:3][O:2][CH3:1] → COC[S+](C)[CH:3]=[O:2].[CH4:1] (loss of methane): broken C1–O2, C3–H4; formed C1–H4; barrier 361 kJ/mol   ΔE = +26 kJ/mol

CO[CH2:3][S:2][NH:1]C → CO[CH:3]([NH:1]C)[SH:2] (rearrangement): broken N1–S2, C3–H4; formed N1–C3, S2–H4; barrier 312 kJ/mol   ΔE = -37 kJ/mol